Calculated reactions, lowest barriers found (gas phase, no zero-point energy; reactants and products apart; machine-learned potential)

# C/C(=C\O)COC(C)(O)F
→ CC(=O)OC/C(C)=C/O.F: reaction energy -2 ± 1 kcal/mol; barrier 32 ± 1 kcal/mol  (loss of hydrogen fluoride)
→ C/C(=C\O)CO.CC(=O)F: reaction energy +8 ± 1 kcal/mol; barrier 43 ± 1 kcal/mol
→ C[C@@]1(CO)CO[C@](C)(F)O1: reaction energy -13 ± 1 kcal/mol; barrier 61 ± 1 kcal/mol
→ C[C@@H](C=O)CO[C@](C)(O)F: reaction energy -7 ± 1 kcal/mol; barrier 68 ± 1 kcal/mol  ([1,3] hydrogen shift)
→ C[C@@H]1[C@@H](O)[C@@H]1O[C@](C)(O)F: reaction energy +12 ± 1 kcal/mol; barrier 80 ± 1 kcal/mol
→ C=C(F)OC/C(C)=C/O.O: reaction energy +28 ± 1 kcal/mol; barrier 84 ± 1 kcal/mol  (loss of water)
→ C.C/C(=C\O)COC(=O)F: reaction energy +1 ± 1 kcal/mol; barrier 87 ± 1 kcal/mol  (loss of methane)


# CC(=C=O)C1(S)NCCO1
→ CC(=C=O)C(=S)OCCN: reaction energy -8 ± 1 kcal/mol; barrier 30 ± 1 kcal/mol
→ CC(=C=O)C(=S)NCCO: reaction energy -14 ± 1 kcal/mol; barrier 34 ± 1 kcal/mol
→ C[C@@H](C#[O+])[C@@]1([S-])NCCO1: reaction energy +28 ± 1 kcal/mol; barrier 39 ± 1 kcal/mol  ([1,3] hydrogen shift)
→ CC#CO.SC1=NCCO1: reaction energy +39 ± 1 kcal/mol; barrier 44 ± 1 kcal/mol
→ C[C@@H](C#[O+])[C@]1([S-])NCCO1: reaction energy +39 ± 2 kcal/mol; barrier 45 ± 1 kcal/mol  ([1,3] hydrogen shift)
→ CC(=C=O)C(=O)NCCS: reaction energy -24 ± 1 kcal/mol; barrier 57 ± 1 kcal/mol
→ CC1=C(O)N2CCOC12S: reaction energy +11 ± 1 kcal/mol; barrier 65 ± 1 kcal/mol


# O=C1CC1(O)O.[SiH3]C1=NN1
→ OC1(O)CC1(O)N1N=C1[SiH3]: reaction energy -32 ± 1 kcal/mol; barrier 6 ± 1 kcal/mol  (addition)
→ OC1(O)C=C1OC1([SiH3])NN1: reaction energy -11 ± 1 kcal/mol; barrier 30 ± 1 kcal/mol  (addition)